Calculated reaction path (gas phase, electronic energies; machine-learned potential, ±0.4 kcal/mol)

COCC#CCCC(C)=O → C=C=CCCC(C)=O.C=O (loss of formaldehyde)

Start (Å)
C -1.795 0.015 0.319
C -1.215 0.771 -0.422
C -0.459 1.655 -1.308
C -2.482 -0.915 1.222
O -2.485 -2.246 0.753
C -1.185 -2.792 0.695
C 1.012 1.253 -1.365
C 1.738 1.528 -0.061
C 2.934 0.665 0.236
O 1.373 2.406 0.688
H -0.888 1.623 -2.309
H -0.535 2.678 -0.942
H -3.526 -0.628 1.327
H -2.015 -0.864 2.213
H -0.718 -2.798 1.685
H -0.549 -2.226 0.008
H -1.285 -3.811 0.337
H 1.115 0.199 -1.629
H 1.531 1.825 -2.139
H 3.470 1.050 1.097
H 3.593 0.612 -0.630
H 2.590 -0.350 0.442

Saddle point (Å), 50.0 kcal/mol above the start
C -2.178 0.518 0.492
C -1.213 0.486 -0.325
C -0.347 1.246 -1.262
C -2.856 -0.331 1.322
O -1.997 -1.982 1.071
C -0.990 -2.031 0.264
C 1.097 0.766 -1.210
C 1.774 1.079 0.112
C 2.873 0.144 0.539
O 1.445 2.037 0.773
H -0.728 1.141 -2.278
H -0.392 2.300 -0.989
H -3.846 -0.659 1.037
H -2.681 -0.262 2.387
H 0.008 -2.108 0.708
H -0.864 -0.784 -0.262
H -1.130 -2.563 -0.682
H 1.159 -0.306 -1.412
H 1.685 1.261 -1.988
H 3.399 0.549 1.398
H 3.565 -0.033 -0.284
H 2.432 -0.820 0.801

Product (Å), 7.5 kcal/mol from the start
C -1.837 0.207 0.126
C -1.058 0.006 -0.904
C -0.231 1.082 -1.556
C -2.599 0.418 1.167
O -2.324 -3.474 2.204
C -1.738 -2.814 1.384
C 1.260 0.824 -1.380
C 1.740 1.041 0.043
C 3.062 0.416 0.401
O 1.100 1.690 0.838
H -0.463 1.119 -2.622
H -0.485 2.047 -1.120
H -3.642 0.678 1.054
H -2.196 0.349 2.169
H -0.859 -2.207 1.648
H -0.977 -0.999 -1.309
H -2.056 -2.781 0.332
H 1.527 -0.187 -1.697
H 1.844 1.501 -2.010
H 3.420 0.811 1.346
H 3.796 0.586 -0.385
H 2.928 -0.664 0.489

Changing bonds at start, saddle and product (Å; atoms numbered as listed): C4-O5 1.41, 1.88, 4.04; C6-H16 1.09, 1.36, 3.34; C2-H16 3.10, 1.32, 1.09


NCC1C=C(O)NCC1 → NCC1C=C([O-])[NH2+]CC1 ([1,3] hydrogen shift)

Start (Å)
N -1.114 -2.611 0.349
C -1.391 -1.179 0.291
C -0.394 -0.481 -0.636
C 1.023 -0.628 -0.155
C 1.762 0.423 0.206
O 3.098 0.308 0.466
N 1.276 1.724 0.394
C -0.177 1.828 0.315
C -0.743 0.995 -0.828
H -1.308 -3.036 -0.550
H -1.721 -3.063 1.019
H -2.407 -0.947 -0.055
H -1.288 -0.778 1.301
H -0.480 -0.977 -1.610
H 1.464 -1.611 -0.107
H 3.311 0.978 1.122
H 1.746 2.381 -0.215
H -0.435 2.880 0.209
H -0.586 1.484 1.265
H -0.315 1.356 -1.765
H -1.825 1.124 -0.890

Saddle point (Å), 40.2 kcal/mol above the start
N -1.129 -2.656 0.116
C -1.363 -1.219 0.202
C -0.343 -0.453 -0.648
C 1.056 -0.728 -0.153
C 1.869 0.244 0.276
O 3.006 0.359 0.902
N 1.436 1.669 0.252
C -0.010 1.830 0.443
C -0.689 1.044 -0.673
H -1.381 -2.996 -0.804
H -1.706 -3.154 0.779
H -2.372 -0.928 -0.115
H -1.248 -0.923 1.248
H -0.454 -0.828 -1.672
H 1.350 -1.756 -0.017
H 2.418 1.595 1.001
H 1.733 2.100 -0.618
H -0.272 2.886 0.413
H -0.255 1.431 1.426
H -0.377 1.481 -1.625
H -1.770 1.176 -0.608

Product (Å), 21.1 kcal/mol from the start
N -1.164 -2.608 0.277
C -1.340 -1.159 0.303
C -0.332 -0.485 -0.636
C 1.092 -0.768 -0.240
C 2.022 0.101 0.214
O 3.189 0.131 0.581
N 1.414 1.651 0.325
C -0.049 1.791 0.394
C -0.632 1.006 -0.762
H -1.422 -2.971 -0.632
H -1.768 -3.055 0.952
H -2.354 -0.844 0.018
H -1.163 -0.823 1.327
H -0.507 -0.926 -1.625
H 1.415 -1.797 -0.271
H 1.896 1.983 1.154
H 1.805 2.148 -0.470
H -0.326 2.844 0.362
H -0.363 1.377 1.351
H -0.206 1.394 -1.691
H -1.708 1.178 -0.807

Bond lengths, start to saddle to product (Å; atoms in order): O6-H16 0.96, 1.37, 2.33; N7-H16 2.29, 1.24, 1.02


C=C(CO)OC1=CC1 → C=C1COC2(CC2)O1

Start (Å)
C 1.656 1.003 -1.705
C 0.965 0.405 -0.741
C 1.371 -0.861 -0.052
O 1.520 -0.710 1.346
O -0.203 1.034 -0.315
C -1.132 0.307 0.296
C -1.613 -0.799 0.771
C -2.459 0.476 0.911
H 2.599 0.588 -2.021
H 1.290 1.904 -2.174
H 2.342 -1.151 -0.444
H 0.664 -1.661 -0.287
H 0.639 -0.635 1.725
H -1.584 -1.857 0.947
H -3.326 0.606 0.270
H -2.545 0.950 1.884

Saddle point (Å), 46.1 kcal/mol above the start
C 1.521 0.641 -2.098
C 0.910 0.328 -0.964
C 1.396 -0.614 0.116
O 0.613 -0.272 1.268
O -0.292 0.875 -0.594
C -0.812 0.210 0.482
C -1.626 -0.898 0.792
C -1.901 0.520 1.391
H 2.499 0.236 -2.304
H 1.059 1.297 -2.817
H 2.450 -0.480 0.338
H 1.197 -1.650 -0.160
H -0.120 -1.069 1.451
H -2.313 -1.362 0.101
H -2.682 1.140 0.962
H -1.714 0.697 2.443

Product (Å), -40.4 kcal/mol from the start
C 1.447 0.635 -2.190
C 0.929 0.323 -1.008
C 1.549 -0.422 0.146
O 0.701 -0.074 1.235
O -0.340 0.665 -0.627
C -0.541 0.093 0.643
C -1.623 -0.918 0.816
C -1.707 0.485 1.439
H 2.467 0.364 -2.412
H 0.866 1.159 -2.932
H 2.560 -0.102 0.374
H 1.528 -1.500 -0.028
H -1.428 -1.741 1.486
H -2.260 -1.121 -0.030
H -2.393 1.186 0.990
H -1.571 0.565 2.507

Changing bonds at start, saddle and product (Å; atoms numbered as listed): O4-H13 0.96, 1.10, 2.72; O4-C6 3.03, 1.70, 1.39; C7-H13 2.45, 1.65, 1.08